Lowest calculated barriers found (gas phase, electronic energies; reactants and products apart; machine-learned potential)

Start: CC#CC1=CCCCC1N
* CC#CC1=CCCC=C1.N, ΔE +14.5 ± 0.7 kcal/mol; barrier 53.0 ± 0.7 kcal/mol  (loss of ammonia)
* CC=C=C=CCCCC=N, ΔE +29.6 ± 0.7 kcal/mol; barrier 60.5 ± 0.7 kcal/mol
* C=C=C=C1CCCCC1N, ΔE +11.5 ± 0.7 kcal/mol; barrier 77.7 ± 0.7 kcal/mol  ([1,5] hydrogen shift)


Start: C=C(SC)N(O)COC
* COC/N=C(\CO)SC, ΔE -38.6 ± 0.6 kcal/mol; barrier 53.3 ± 2.1 kcal/mol  ([1,3] shift of a group)
* CCC(=S)N(O)COC, ΔE -18.4 ± 0.6 kcal/mol; barrier 72.0 ± 2.1 kcal/mol  ([1,3] shift of a group)


Start: CC(=S)C(C)=S.COC1CP1F
* COC1C([SH+]/C(C)=C(\C)[S-])P1F, ΔE +23.0 ± 0.8 kcal/mol; barrier 51.7 ± 2.2 kcal/mol  (addition)
* CO[C@@H]1[C@@H](S/C(C)=C(\C)S)P1F, ΔE -17.4 ± 0.8 kcal/mol; barrier 54.5 ± 1.0 kcal/mol  (addition)
* CO[C@@]1([C@@](C)(S)C(C)=S)CP1F, ΔE -17.3 ± 0.9 kcal/mol; barrier 63.2 ± 1.0 kcal/mol  (addition)


Start: O=C(Cl)C(=O)C(O)Cl
* O=C(Cl)C(O)Cl.[C-]#[O+], ΔE -1.2 ± 0.6 kcal/mol; barrier 30.0 ± 0.6 kcal/mol  (loss of carbon monoxide)
* Cl.O=CC(=O)C(=O)Cl, ΔE +17.5 ± 0.6 kcal/mol; barrier 39.9 ± 0.6 kcal/mol  (loss of hydrogen chloride)
* Cl.O=C1OC(Cl)C1=O, ΔE +16.9 ± 0.6 kcal/mol; barrier 39.9 ± 0.6 kcal/mol  (loss of hydrogen chloride)
* O=C=C(O)Cl.O=CCl, ΔE +41.9 ± 0.6 kcal/mol; barrier 54.5 ± 0.6 kcal/mol
* O=C1[C@@H](Cl)O[C@@]1(O)Cl, ΔE +19.1 ± 0.6 kcal/mol; barrier 57.7 ± 0.6 kcal/mol


Start: C=C(Cl)OCO.CC1=COC1F
* C=C1[C@H](F)O[C@@H]1[C@@](C)(Cl)OCO, ΔE -36.3 ± 0.8 kcal/mol; barrier 36.9 ± 0.9 kcal/mol  (addition)


Start: C=C1CC(C)CP1C(C)=O
* CC(=O)CC1=PCC(C)C1, ΔE -1.8 ± 0.7 kcal/mol; barrier 47.0 ± 0.7 kcal/mol  ([1,3] shift of a group)
* C=C=O.CC1=PCC(C)C1, ΔE +26.1 ± 0.7 kcal/mol; barrier 54.7 ± 0.7 kcal/mol  (loss of ketene)
* C=C(O)P1CC(C)CC1=C, ΔE +12.4 ± 0.7 kcal/mol; barrier 67.5 ± 0.7 kcal/mol  ([1,3] hydrogen shift)
* C[C@@H]1C=C2CO[C@@H](C)P2C1, ΔE +13.3 ± 0.7 kcal/mol; barrier 72.8 ± 0.7 kcal/mol
* CC(=O)P1C[C@@]2(C)C[C@@]12C, ΔE +20.1 ± 0.7 kcal/mol; barrier 80.7 ± 2.1 kcal/mol
* C=C(C)P(/C=C/C)C(C)=O, ΔE +18.9 ± 0.7 kcal/mol; barrier 89.0 ± 2.1 kcal/mol